Computed reactions and barriers (gas phase, no zero-point energy; products apart; closed-shell steps only; from a machine-learned potential, ±0.7 kcal/mol)

CCCC/[C:1](=C\[NH2:2])CCBr → CCCC[CH:1](C=[NH:2])CCBr ([1,3] hydrogen shift): broken N2–H3; formed C1–H3; ΔE 0 kcal/mol; activation energy 71 kcal/mol

CC[CH2:1][CH2:2]/C(=C\[NH2:3])CCBr → BrCCC(C=[NH:3])=[CH2:2].CC[CH3:1] (fragmentation): broken C1–C2, N3–H4; formed C1–H4; ΔE 18 kcal/mol; activation energy 72 kcal/mol

CCCC/[C:1](C[CH2:3]Br)=[CH:2]\N → CCCC[C@H:1]1C[C@@H:3](Br)[C@@H:2]1N (rearrangement): broken C3–H4; formed C1–H4, C2–C3; ΔE 4 kcal/mol; activation energy 79 kcal/mol

C[C@@H](O)/C(=[N:1]/C)[S:2][C@H:3](F)[OH:4] → CC(O)C([NH:1]C)=[S:2].F[CH:3]=[O:4] (fragmentation): broken S2–C3, O4–H5; formed N1–H5; ΔE -10 kcal/mol; activation energy 31 kcal/mol

C/N=C(\S[C@@H:1]([OH:2])[F:3])[C@@H](C)O → C/N=C(\S[CH:1]=[O:2])C(C)O.[FH:3] (loss of hydrogen fluoride): broken C1–F3, O2–H4; formed F3–H4; ΔE 5 kcal/mol; activation energy 36 kcal/mol

C/N=[C:1](/[C@@H](C)O)[S:2][C@@H:3](O)[F:4] → C/N=[C:1](/C(C)O)[F:4].O[CH:3]=[S:2] (fragmentation): broken C1–S2, C3–F4; formed C1–F4; ΔE 7 kcal/mol; activation energy 46 kcal/mol

C/N=C(/[C@@H](C)O)[S:1][C@H:2](F)[OH:3] → C/N=C(/C(C)O)[SH:1].F[CH:2]=[O:3] (fragmentation): broken S1–C2, O3–H4; formed S1–H4; ΔE 1 kcal/mol; activation energy 47 kcal/mol